[1,3] shift of a group, calculated barrier and reaction energy (gas phase, electronic energies; closed-shell steps only; from a machine-learned potential)

(barrier, reaction energy; kJ/mol)
CCC1=COCN1Cl | CCC1=NCOC1Cl | 56 ± 3 | -152 ± 2
C=NOC#CC | C=NC(C)=C=O | 78 ± 9 | -242 ± 2
CN(CO)O/C(CF)=N/O | CN(CO)N(O)C(=O)CF | 125 ± 9 | -102 ± 3
O=C=CC1NO1 | O=c1cc[nH]o1 | 146 ± 2 | -179 ± 2
C=C1SCSN1C(F)=S | C=C1N=C(F)SSCS1 | 160 ± 3 | -42 ± 3
C/C(NO)=C(\C)SN | CC(=N)C(C)(O)SN | 171 ± 9 | -179 ± 2
CCOC1OCC1=C=O | CCOC(=O)C1=COC1 | 182 ± 2 | -87 ± 2
C=CC1=C2C(=C)NCC2(Cl)C1 | C=CC1(Cl)CC2=C1C(=C)NC2 | 191 ± 3 | 20 ± 3
C=C1O[C@@]2(C)C=C[Si@H](C)[C@@H]12 | C=C1OC(C)=C[C@@H]2[C@H]1[Si@H]2C | 205 ± 9 | 53 ± 3
COCSC1=CSC2C=C12 | COC[C@@H]1S[C@@H]2C=C2C1=S | 213 ± 3 | -4 ± 3
CC(C)(Cl)C#CBr | CC(C)=C=C(Cl)Br | 215 ± 2 | -17 ± 2
C=C(C)S/C(N)=C/C | C=C(C)C(C)C(N)=S | 262 ± 2 | -72 ± 2
C=CN(CC)C(=S)Cl | C=C/N=C(\Cl)SCC | 262 ± 2 | 6 ± 2
C/C(S)=C1\N=COCCO1 | C/C(S)=C1/OCCN1C=O | 267 ± 9 | -68 ± 3
[BH3-][S+]=C=NCF | [BH3-]/[S+]=C(\F)N=C | 268 ± 2 | 34 ± 2
CCC(=N)CC | C=C(CC)NC | 409 ± 2 | 42 ± 2
C=C(N)C(C)(C)C(C)C | CC/C(N)=C(\C)C(C)C | 429 ± 3 | -2 ± 3